Computed reactions and their energies (gas phase, electronic energies; reactants and products apart; closed-shell steps only; from a machine-learned potential)

reactant: CC(F)(C#CCl)C1CC1
product: C=CCC(Cl)=C=C(C)F
reaction energy: -11.6 ± 0.6 kcal/mol

reactant: CC(F)(C#CCl)C1CC1
product: CC(C#CCl)=C1CC1.F
reaction energy: 20.3 ± 0.6 kcal/mol

reactant: CC(F)(C#CCl)C1CC1
product: C1=CC1.CC(F)=C=CCl
reaction energy: 49.0 ± 0.6 kcal/mol

reactant: CC(F)(C#CCl)C1CC1
product: C=CCC(C)(F)C#CCl
reaction energy: -5.5 ± 0.6 kcal/mol

reactant: CC(F)(C#CCl)C1CC1
product: C=C(C)C(C)(F)C#CCl
reaction energy: -6.1 ± 0.6 kcal/mol

reactant: BC1=CSC(C=C)=C(C)S1
product: BC1=CS/C(=C/C)C(=C)S1
reaction energy: 1.0 ± 0.7 kcal/mol

reactant: BC1=CSC(C=C)=C(C)S1
product: BC1=CSC2=CCC2(C)S1
reaction energy: 6.8 ± 0.7 kcal/mol

reactant: BC1=CSC(C=C)=C(C)S1
product: CC1=C=CCC2(C=S)[BH2-][S+]12
reaction energy: 30.7 ± 0.7 kcal/mol

reactant: BC1=CSC(C=C)=C(C)S1
product: C=CC#CC.S=CC1=[S+][BH2-]1
reaction energy: 62.3 ± 0.7 kcal/mol

reactant: O=C1CCN2SC2O1
product: O=CN1CCC(=O)S1
reaction energy: -22.6 ± 0.6 kcal/mol

reactant: O=C1CCN2SC2O1
product: O=C1CCN=C(S)O1
reaction energy: -24.8 ± 0.6 kcal/mol

reactant: O=C1CCN2SC2O1
product: O=C1CC=NC(S)O1
reaction energy: -17.4 ± 0.6 kcal/mol

reactant: O=C1CCN2SC2O1
product: O=C1CCN=CSO1
reaction energy: -1.4 ± 0.6 kcal/mol

reactant: O=C1CCN2SC2O1
product: O=C1CCN(C=S)O1
reaction energy: 9.9 ± 0.6 kcal/mol

reactant: C[C@H]1NC[C@@H]1N.O=c1oc2nn1NCN2
product: C[C@H]1NC[C@@H]1N[C@]1(O)OC2=NN1NCN2
reaction energy: -9.6 ± 1.1 kcal/mol

reactant: CN(C)ON(F)C(=O)OS
product: CN(C)C(=O)OS.O=NF
reaction energy: -52.9 ± 0.7 kcal/mol

reactant: CN(C)ON(F)C(=O)OS
product: CN(C)ON(F)C1(O)OS1
reaction energy: 20.4 ± 0.7 kcal/mol

reactant: O[C@]12CN[C@H](COC1)O2
product: O=C1CNC(O)COC1
reaction energy: 3.8 ± 0.6 kcal/mol

reactant: O[C@]12CN[C@H](COC1)O2
product: OC1(O)CN=CCOC1
reaction energy: 9.4 ± 0.6 kcal/mol

reactant: O[C@]12CN[C@H](COC1)O2
product: NCC1(O)COC=CO1
reaction energy: 6.7 ± 0.6 kcal/mol

reactant: O[C@]12CN[C@H](COC1)O2
product: OC1=CNC(O)COC1
reaction energy: 11.9 ± 0.6 kcal/mol

reactant: O[C@]12CN[C@H](COC1)O2
product: CNC1COCC(=O)O1
reaction energy: -5.1 ± 0.6 kcal/mol

reactant: O[C@]12CN[C@H](COC1)O2
product: COCC1NCC(=O)O1
reaction energy: -5.9 ± 0.6 kcal/mol

reactant: O[C@]12CN[C@H](COC1)O2
product: C[C@@]12NC[C@@](O)(CO1)O2
reaction energy: -7.0 ± 0.6 kcal/mol

reactant: O[C@]12CN[C@H](COC1)O2
product: C=N[C@@H]1COC[C@@H](O)O1
reaction energy: 13.3 ± 0.6 kcal/mol

reactant: N[C@H]1CB[C@H]1C=O
product: [NH2+]=CCB/C=C/[O-]
reaction energy: 1.9 ± 0.5 kcal/mol

reactant: N[C@H]1CB[C@H]1C=O
product: BCC(N)C=C=O
reaction energy: 3.8 ± 0.5 kcal/mol

reactant: C=C(N)C/C(C#COC)=N\C
product: C/N=C(/C#COC)CC(C)=N
reaction energy: -3.5 ± 0.8 kcal/mol

reactant: C=C=C1NNCCC1F
product: C=CC1=NNCCC1F
reaction energy: -29.3 ± 0.6 kcal/mol

reactant: C=C=C1NNCCC1F
product: C=CC(=N)C(F)CC=N
reaction energy: -30.1 ± 0.7 kcal/mol

reactant: C=C=C1NNCCC1F
product: C=C=C1C=CCNN1.F
reaction energy: 8.8 ± 0.7 kcal/mol

reactant: C=C=C1NNCCC1F
product: C=C=C1N[NH2+]C[CH-]C1F
reaction energy: 66.2 ± 0.6 kcal/mol

reactant: C=C=C1NNCCC1F
product: C=C=C=NNCCCF
reaction energy: 20.5 ± 0.6 kcal/mol

reactant: C=C=C1NNCCC1F
product: C=C=C(NN=C)C(C)F
reaction energy: 8.5 ± 0.6 kcal/mol

reactant: COC(=O)SC.O/C=N/C1CS1
product: CO[C@](O)(SC)N(C=O)[C@@H]1CS1
reaction energy: 0.3 ± 0.8 kcal/mol

reactant: COC(=O)SC.O/C=N/C1CS1
product: CO[C@](O)(SC)N(C=O)[C@H]1CS1
reaction energy: -0.1 ± 0.8 kcal/mol

reactant: COC(=O)SC.O/C=N/C1CS1
product: CO[C@H](O[C@H](O)/N=C1\CS1)SC
reaction energy: 27.4 ± 0.8 kcal/mol

reactant: COC(=O)SC.O/C=N/C1CS1
product: CO[C@](O)(SC)[C@@H](O)/N=C1\CS1
reaction energy: 20.7 ± 0.8 kcal/mol

reactant: CCC1=C(Br)SC1
product: C=C(CC)C(=S)Br
reaction energy: -4.0 ± 0.5 kcal/mol

reactant: CCC1=C(Br)SC1
product: CCC1=C(SBr)C1
reaction energy: 27.8 ± 0.5 kcal/mol

reactant: CCC1=C(Br)SC1
product: CC/C(Br)=C1\CS1
reaction energy: 5.6 ± 0.5 kcal/mol

reactant: C=C(Br)C(C)(CO)/C(C)=C/C
product: C=C(Br)/C(C)=C(/C)CC.C=O
reaction energy: 18.4 ± 0.8 kcal/mol

reactant: C=C(Br)C(C)(CO)/C(C)=C/C
product: C/C=C(C)/C(C)=C(/C)Br.C=O
reaction energy: 16.3 ± 0.8 kcal/mol

reactant: C=C(Br)C(C)(CO)/C(C)=C/C
product: C=C(Br)[C@]1(C)CO[C@@H](C)[C@@H]1C
reaction energy: -11.2 ± 0.8 kcal/mol

reactant: C=C(Br)C(C)(CO)/C(C)=C/C
product: C=C(Br)C(C)/C(C)=C/C.C=O
reaction energy: 18.5 ± 0.8 kcal/mol